Computed reactions and their energies (gas phase, no zero-point energy; relative to separate molecules; products apart, ions in contact; closed-shell steps only)

C[B:1](S)[CH:2](C)C.SC(Cl)[C:3]#[C:4]Br → C[B:1](S)/[C:3](C(S)Cl)=[C:4](/Br)[CH:2](C)C (two become one): broken B1-C2; formed B1-C3, C2-C4; ΔE -226 ± 4 kJ/mol

CB(C(C)C)[SH:1].ClC([SH:2])[C:3]#[C:4]Br → CB(C(C)C)[S:1][CH:4](Br)[C-:3]1C(Cl)[SH+:2]1 (two become one): broken S1-H5; formed S1-C4, H5-C4, S2-C3; ΔE 27 ± 4 kJ/mol

CN(N)BC[CH:2]([CH3:1])[NH2:3] → CN(N)BC[CH:2]=[CH2:1].[NH3:3] (loss of ammonia): broken C1-H4, C2-N3; formed N3-H4; ΔE 67 ± 2 kJ/mol

CC(N)CB[N:1]([CH3:2])[NH2:3] → CC(N)CB[N:1]=[CH2:2].[NH3:3] (loss of ammonia): broken N1-N3, C2-H4; formed N3-H4; ΔE -5 ± 2 kJ/mol

CN(N)BC[CH:2]([CH3:1])[NH2:3] → CN(N)BC[CH:2]=[NH:3].[CH4:1] (loss of methane): broken C1-C2, N3-H4; formed C1-H4; ΔE 59 ± 2 kJ/mol

CN(N)B[CH2:3][CH:1](C)[NH2:2] → CN(N)B[CH3:3].C[CH:1]=[NH:2] (fragmentation): broken C1-C3, N2-H4; formed C3-H4; ΔE 66 ± 2 kJ/mol

CC(N)C[BH:1][N:2](C)[NH2:3] → CC(N)C[B:1]([NH:2]C)[NH2:3] (rearrangement): broken B1-H4, N2-N3; formed B1-N3, N2-H4; ΔE -252 ± 2 kJ/mol

CN(N)B[CH2:3][CH:2](N)[CH3:1] → CN(N)B[CH3:3].N[CH:2]=[CH2:1] (fragmentation): broken C1-H4, C2-C3; formed C3-H4; ΔE 79 ± 2 kJ/mol

CC(C(F)F)[C:3](C(=[CH2:1])[NH2:2])=[NH:4] → C[C@@H](C(F)F)[C@:3]1([NH2:4])C(=[NH:2])[CH2:1]1 (rearrangement): broken N2-H5; formed C1-C3, N4-H5; ΔE 117 ± 3 kJ/mol

C=C(N)C(=N)[CH:1](C)[CH:2](F)[F:3] → C=C(N)C(=N)/[C:1](C)=[CH:2]/F.[FH:3] (loss of hydrogen fluoride): broken C1-H4, C2-F3; formed F3-H4; ΔE 83 ± 3 kJ/mol

CC(C(=N)C(=[CH2:1])[NH2:2])C(F)F → CC(C(=N)C([CH3:1])=[NH:2])C(F)F ([1,3] hydrogen shift): broken N2-H3; formed C1-H3; ΔE -4 ± 3 kJ/mol

C=C(N)[C:1](=[NH:2])[CH:3](C)C(F)F → C=C(N)[C:1]#[N:2].C[CH2:3]C(F)F (fragmentation): broken C1-C3, N2-H4; formed C3-H4; ΔE 41 ± 3 kJ/mol

CC1=C([C@H](N)C#N)[C@H:1](Cl)[CH2:2]1 → CC(/C(C(N)C#N)=[CH:1]/Cl)=[CH2:2] (ring opening): broken C1-C2; ΔE -1 ± 3 kJ/mol

CC1=C([C@H](N)C#N)[C@H:1]([Cl:2])[CH2:3]1 → CC1=C(C(N)C#N)[CH:1]=[CH:3]1.[ClH:2] (loss of hydrogen chloride): broken C1-Cl2, C3-H4; formed Cl2-H4; ΔE 237 ± 3 kJ/mol

C[CH:1]1[N+:2](=O)[O:3]1 → C[CH:1]=[O:3].[O+]#[N:2] (retro-[2+1] cycloaddition): broken C1-N2, N2-O3; ΔE -236 ± 2 kJ/mol

[N+]1(=[O:4])[CH:1]([CH3:2])[O:3]1 → [N+]([CH:1]=[CH2:2])(=[O:3])[OH:4] (rearrangement): broken C1-O3, C2-H5; formed O4-H5; ΔE -129 ± 2 kJ/mol

C[CH:1]1[N+:2](=[O:4])[O:3]1 → C[C:1]([N:2]=[O:3])=[OH+:4] (rearrangement): broken C1-O3, C1-H5, N2-O4; formed C1-O4, O4-H5; ΔE -174 ± 2 kJ/mol

C=C1CC[C:1]([OH:2])([OH:3])/C1=C\C → C=C1CC[C:1](=[O:3])/C1=C\C.[OH2:2] (loss of water): broken C1-O2, O3-H4; formed O2-H4; ΔE 17 ± 2 kJ/mol

C=C1CC[C:1](O)([OH:2])/C1=C\[CH3:3] → C=C1CC[C:1](O)=C1C=[CH2:3].[OH2:2] (loss of water): broken C1-O2, C3-H4; formed O2-H4; ΔE 52 ± 2 kJ/mol

C/C=[C:4]1/C(=[CH2:1])CC[C:2]1(O)[OH:3] → CC=[C:4]=C(CC[C:2](O)=[O:3])[CH3:1] (rearrangement): broken C2-C4, O3-H5; formed C1-H5; ΔE 3 ± 2 kJ/mol

C=C1CCC(O)([OH:1])/[C:2]1=[CH:3]\C → C=C1CC[C@@]2(O)[O:1][C@@:2]12[CH2:3]C (rearrangement): broken O1-H4; formed O1-C2, C3-H4; ΔE 40 ± 2 kJ/mol

C=C1CC[C:1](O)([OH:2])/[C:3]1=C\C → C=C(CC[C:1](O)=[O:2])/[CH:3]=C/C (rearrangement): broken C1-C3, O2-H4; formed C3-H4; ΔE -47 ± 2 kJ/mol

C=C1C[CH2:1][C:2](O)([OH:3])/C1=C\C → C=C(C[CH3:1])/C(=C/C)[C:2](O)=[O:3] (rearrangement): broken C1-C2, O3-H4; formed C1-H4; ΔE -30 ± 2 kJ/mol